Calculated relative energies of isomers, kcal/mol (gas phase, electronic energies; best shapes found; machine-learned potential, ±0.5 kcal/mol)

N#C/C=C/C=C/S < N#CC/C=C\C=S < N#CCC=C=CS < N#CCCC1=CS1 < S=CC1=CC[C]N1 < SC=C=CC1C=N1
0, 4, 19, 33, 34, 61

NC1C=C(F)OC1 < NC(C#CF)CO < OCC1[C-]=C(F)[NH2+]1
0, 43, 81